Calculated reaction energies (gas phase, electronic energies; products apart; closed-shell steps only; from a machine-learned potential)

# COC(O)(F)Cc1ccco1

| product | reaction energy (kcal/mol) | kind |
|---|---|---|
| COC(=O)Cc1ccco1.F | 0.6 ± 0.8 | loss of hydrogen fluoride |
| CO.O=C(F)Cc1ccco1 | 11.0 ± 0.8 | loss of methanol |
| C=C1C=CCO1.COC(=O)F | 18.9 ± 0.8 |  |
| CO/C(F)=C\c1ccco1.O | 27.8 ± 0.8 | loss of water |
| COC(=O)F.Cc1ccco1 | 3.0 ± 0.8 |  |

# COC(O)(CC(N)=O)C1CC1

| product | reaction energy (kcal/mol) | kind |
|---|---|---|
| CO.NC(=O)CC(=O)C1CC1 | 9.0 ± 0.8 | loss of methanol |
| COC(C)(O)C1CC1.N=C=O | 17.0 ± 0.8 | loss of isocyanic acid |
| C1CC1.CO/C(O)=C/C(N)=O | 11.3 ± 0.8 |  |

# COC(O)(Cc1ccc(C(F)(F)F)cc1)SC

| product | reaction energy (kcal/mol) | kind |
|---|---|---|
| CO.CSC(=O)Cc1ccc(C(F)(F)F)cc1 | 2.7 ± 1.2 | loss of methanol |
| COC(=O)SC.Cc1ccc(C(F)(F)F)cc1 | -5.9 ± 1.2 |  |

# COc1ccc(C(O)(CN)OC)cc1

| product | reaction energy (kcal/mol) | kind |
|---|---|---|
| COC(=O)CN.COc1ccccc1 | -0.4 ± 1.0 |  |

# COC(O)CC(C)C

| product | reaction energy (kcal/mol) | kind |
|---|---|---|
| CC(C)CC=O.CO | 14.0 ± 0.3 | loss of methanol |
| CO/C=C/C(C)C.O | 18.3 ± 0.3 | loss of water |
| CC(C)C[C]O.CO | 65.9 ± 0.3 | loss of methanol |
| CC(C)C.COC=O | 0.1 ± 0.3 |  |
| C.C/C=C/C(O)OC | 21.0 ± 0.3 | loss of methane |
| C.CC(C)CC(=O)O | -19.1 ± 0.3 | loss of methane |

# C#CCC(O)(CC(C)=O)OC

| product | reaction energy (kcal/mol) | kind |
|---|---|---|
| C#CCC(=O)OC.C=C(C)O | 13.2 ± 0.4 |  |
| C=C=C.COC(=O)CC(C)=O | 2.1 ± 0.5 |  |
| C#CCC(=O)CC(C)=O.CO | 15.1 ± 0.5 | loss of methanol |
| C#C/C=C(\CC(C)=O)OC.O | 17.3 ± 0.4 | loss of water |
| C#CC.COC(=O)CC(C)=O | 0.7 ± 0.4 |  |
| COC1(O)CC(=O)C=C(C)C1 | -36.8 ± 0.4 |  |
| C#CCC(C)(O)OC.C=C=O | 29.0 ± 0.4 | loss of ketene |